Computed reactant, transition state and product (electronic energies, gas phase; machine-learned potential, ±0.6 kcal/mol)

C[C@H](O)[C@H](C)OCN → C=N.C[C@H](O)[C@H](C)O

Reactant (Å):
C 0.361 -2.193 0.841
C 0.346 -0.774 1.381
O -0.873 -0.495 2.052
C 0.590 0.262 0.288
C 0.794 1.654 0.858
O -0.553 0.192 -0.558
C -0.394 0.832 -1.821
N -1.489 0.549 -2.687
H 0.155 -2.895 1.646
H -0.398 -2.309 0.070
H 1.334 -2.432 0.408
H 1.127 -0.661 2.135
H -1.537 -0.393 1.364
H 1.477 -0.041 -0.285
H 0.969 2.389 0.075
H 1.661 1.659 1.519
H -0.081 1.950 1.435
H 0.533 0.473 -2.280
H -0.322 1.912 -1.687
H -1.599 -0.447 -2.806
H -2.349 0.913 -2.303

Transition state (Å), 55.5 kcal/mol above it:
C 0.352 -2.375 0.612
C 0.470 -1.008 1.260
O -0.764 -0.628 1.848
C 0.872 0.074 0.239
C 1.353 1.333 0.949
O -0.239 0.361 -0.554
C -1.256 1.717 -2.094
N -1.919 0.608 -2.162
H -0.013 -3.105 1.332
H -0.353 -2.328 -0.219
H 1.317 -2.710 0.229
H 1.211 -1.045 2.064
H -1.194 -0.143 1.127
H 1.701 -0.329 -0.364
H 1.580 2.109 0.218
H 2.252 1.136 1.537
H 0.573 1.699 1.616
H -0.204 1.700 -2.307
H -1.781 2.651 -1.947
H -1.309 -0.173 -1.826
H -2.895 0.604 -1.911

Product (Å), at 10.8 kcal/mol:
C 0.378 -2.822 0.628
C 0.392 -1.472 1.322
O -0.743 -1.319 2.160
C 0.453 -0.321 0.322
C 0.687 1.015 1.002
O -0.791 -0.346 -0.360
C -0.497 2.900 -2.528
N -1.207 1.934 -2.106
H 0.289 -3.617 1.365
H -0.465 -2.878 -0.057
H 1.296 -2.973 0.057
H 1.261 -1.405 1.982
H -1.471 -1.111 1.565
H 1.270 -0.524 -0.381
H 0.663 1.827 0.276
H 1.660 1.027 1.494
H -0.085 1.193 1.749
H 0.517 3.006 -2.157
H -0.848 3.639 -3.245
H -0.868 0.448 -0.912
H -2.134 1.945 -2.527

Bond lengths, start to saddle to product (Å; atoms in order): O6–C7 1.43, 2.29, 3.91; N8–H20 1.01, 1.05, 1.94; O6–H20 2.56, 1.75, 0.97